Loss of water: 6 computed examples (gas phase, electronic energies; products apart; closed-shell steps only; from a machine-learned potential, ±3 kJ/mol)

(barrier, reaction energy; kJ/mol)
NC1(O)C=C(Cl)C1 → N=C1C=C(Cl)C1.O: 227, 45
C=C(C)C(O)CSCC → C=C(C)/C=C/SCC.O: 295, 36
C/C(=C\O)NC1(O)CC1 → C/C(=C\O)NC1=CC1.O: 306, 152
C=C[C@@](C)(O)[C@H](Cl)CF → C=C/C(C)=C(/Cl)CF.O: 311, 53
CC(O)COS(C)(=O)=O → C=CCOS(C)(=O)=O.O: 314, 77
C=C(O)/C=C(\N)CC → C=C=C=C(N)CC.O: 374, 168